Computed reactions, easiest found (gas phase, no zero-point energy; reactants and products apart; closed-shell steps only; ±0.018 eV)

CBC.CF

| product | reaction energy (eV) | barrier (eV) |
|---|---|---|
| CB(C)CF.[H][H] | 0.10 | 1.29 |
| C.CBCF | -0.07 | 1.60 |
| C.CB(C)F | -2.69 | 2.02 |
| C.CCBF | -2.04 | 2.70 |

---

CCO.FCC(F)F

| product | reaction energy (eV) | barrier (eV) |
|---|---|---|
| CCOC(F)CF.F | -0.27 | 2.87 |
| CCC(F)C(F)F.O | -0.67 | 4.04 |
| F.OCCCC(F)F | -0.65 | 4.18 |
| CCC(F)(F)CF.O | -0.80 | 4.19 |

---

CCO.OCF

| product | reaction energy (eV) | barrier (eV) |
|---|---|---|
| C=O.CCO.F | 0.48 | 0.66 |
| CCOCF.O | -0.32 | 2.72 |